Loss of ammonia, calculated (gas phase, electronic energies; products apart; closed-shell steps only; ±2 kJ/mol)

(barrier, reaction energy; kJ/mol)
C=CCCC(C)N>>C=CC/C=C/C.N  312  61
C=CC(C)(N)C(=C)C>>C=CC(=C)C(=C)C.N  309  49
C=C[C@H](C)CCC(=O)[C@H](N)O>>C=CC(C)CCC(=O)C=O.N  182  70
C[C@]1(N)CC[C@@H]1CO>>C=C1CCC1CO.N  323  81
N=CC(=S)C1(N)CCCN1>>N.N=CC(=S)C1=NCCC1  225  25
CC/C(=C\CN)CO>>C=C/C(=C\O)CC.N  318  30
CC1=COC(N)(O)CO1>>CC1=COC(=O)CO1.N  183  22